Loss of hydrogen cyanide: 7 computed examples (electronic energies, gas phase; reactants and products apart; closed-shell steps only; machine-learned potential)

barrier, reaction energy in kcal/mol
C=C(CC=O)C(Cl)C=N | C#N.C/C(=C\Cl)CC=O | 46.3 ± 0.6 | 7.1 ± 0.6
C=C(CC=O)C(Cl)C=N | C#N.C=C(CCl)CC=O | 98.3 ± 0.7 | 7.9 ± 0.6
C=NC(CC)(CC)CC | C#N.CCC(CC)CC | 73.5 ± 2.1 | 2.1 ± 0.6
C1=NOC=NS1.CN([S+]=O)C(=O)N(N)[O-] | C#N.CN1C(=O)N(N)OS1=O.O=CN=S | 31.2 ± 2.3 | -15.8 ± 2.3
N=CNC1=CCC(Cl)(Cl)SC1 | C#N.N=C1CCC(Cl)(Cl)SC1 | 47.6 ± 0.8 | 9.8 ± 0.8
C=NC(Cl)/C(N)=C(\O)CCC | C#N.CCCC(O)/C(N)=C/Cl | 51.2 ± 0.8 | 3.1 ± 0.8
N#C[C]NC#N | C#N.N#CC#N | 48.9 ± 0.5 | -33.7 ± 0.4